Easiest computed reactions found for O=C(Cl)Cc1ccco1, by partner (gas phase, no zero-point energy; reactants and products apart; machine-learned potential, ±4 kJ/mol)

| partner | products | barrier (kJ/mol) | reaction energy (kJ/mol) |
|---|---|---|---|
| pyridine | O=C(Cl)CC1=C[C@H]2[C@@H]3C=C[C@@H](N=C3)[C@H]2O1 | 156 | 35 |
| diazomethane | ClC1(Cc2ccco2)CN=NO1 | 47 | -16 |
| methyl vinyl ether | CO[C@H]1C[C@@]2(CC(=O)Cl)C=C[C@@H]1O2 | 123 | -49 |
| isoprene | CC1=CCC(Cl)(Cc2ccco2)OC1 | 131 | -90 |
| hydrogen fluoride | Cl.O=C(F)Cc1ccco1 | 120 | -13 |
| methylborane | CBC1CC=C(CC(=O)Cl)O1 | 30 | -67 |
| ammonia | Cl.NC(=O)Cc1ccco1 | 43 | -48 |
| boron trifluoride | FB(F)OC(F)(Cl)Cc1ccco1 | 103 | 20 |
| hydroxyborane | OBOC(Cl)Cc1ccco1 | 80 | -194 |
| water | OC(O)(Cl)Cc1ccco1 | 165 | -24 |
| formic acid | Cl.O=COC(=O)Cc1ccco1 | 145 | 16 |
| cyclopentadiene | Cl[C@]1(Cc2ccco2)O[C@H]2C=C[C@@H]1C2 | 88 | -24 |